Loss of water, calculated (gas phase, no zero-point energy; products apart; closed-shell steps only)

(reaction energy, barrier; kcal/mol)
CC(C)(NC(O)=S)C(=O)O | CC(C)(N=C=S)C(=O)O.O | 16.9 ± 0.7 | 57.1 ± 0.7
C=CC[C@@H](C)C[C@H](N)O | C=CCC(C)/C=C\N.O | 14.8 ± 0.6 | 59.6 ± 0.6
NC1=C(NCO)C1 | C=NC1=C(N)C1.O | 9.9 ± 0.5 | 60.4 ± 0.5
C=C=C1O[C@@](C)(O)O[C@@H]1C | C=C=C1OC(=C)OC1C.O | 24.0 ± 0.4 | 64.3 ± 0.4
CC1(O)CN=CN1SS | C=C1CN=CN1SS.O | 17.8 ± 0.6 | 65.8 ± 0.6
CNSC1=C(C(C)O)C1 | C=CC1=C(SNC)C1.O | 9.5 ± 0.6 | 68.5 ± 0.6
CC1=N[C@@](C)(O)[C@@H]1CO | C=C1C(C)=NC1(C)O.O | 10.6 ± 0.6 | 69.9 ± 0.7
CCC1=CSC(CO)S1 | C=C1SC=C(CC)S1.O | 9.7 ± 0.6 | 70.3 ± 0.6
CC[C@@H](CO)[C@]1(S)C[C@@H]1C | C=C(CC)[C@]1(S)C[C@@H]1C.O | 9.9 ± 0.7 | 72.1 ± 0.7
C=C(C=N)C(C)CO | C=C(C)C(=C)C=N.O | 12.2 ± 0.6 | 73.4 ± 0.6
CC(C)C(CN)[SiH2]NO | CC(C)C(C=N)[SiH2]N.O | -36.2 ± 0.6 | 76.6 ± 2.1
CC(/C=C/O)NN | C#CC(C)NN.O | 24.8 ± 0.5 | 82.5 ± 0.5
CCCC(O)C(=N)O | CCCC(O)=C=N.O | 41.0 ± 0.6 | 91.0 ± 0.6